Calculated reactions, lowest barriers found (electronic energies, gas phase; reactants and products apart; closed-shell steps only; from a machine-learned potential)

From CC[C@H]1CSC[C@@]1(Cl)ONC
1. CCC1=C(ONC)CSC1.Cl; Ea = 156 ± 3 kJ/mol, reaction energy 85 ± 3 kJ/mol  (loss of hydrogen chloride)
2. CCC1CSC=C1ONC.Cl; Ea = 163 ± 3 kJ/mol, reaction energy 86 ± 3 kJ/mol  (loss of hydrogen chloride)
3. C=N.CC[C@H]1CSC[C@]1(O)Cl; Ea = 236 ± 3 kJ/mol, reaction energy -70 ± 3 kJ/mol

* * *

From C1OC12CP2.O=C1C=COC1
1. C1=C[C@]2(CO1)C[C@@]1(CO1)PO2; Ea = 236 ± 9 kJ/mol, reaction energy -159 ± 3 kJ/mol
2. O[C@]1([C@@H]2P[C@@]23CO3)C=COC1; Ea = 294 ± 3 kJ/mol, reaction energy -33 ± 3 kJ/mol  (addition)

* * *

From CC/C(O)=C(\O)CS
1. C=C(O)C(=O)CC.S; Ea = 147 ± 2 kJ/mol, reaction energy 7 ± 2 kJ/mol  (loss of hydrogen sulfide)
2. C=C(O)/C(O)=C\C.S; Ea = 266 ± 3 kJ/mol, reaction energy 78 ± 2 kJ/mol  (loss of hydrogen sulfide)
3. CCC(O)C(=O)CS; Ea = 272 ± 2 kJ/mol, reaction energy -40 ± 2 kJ/mol  ([1,3] hydrogen shift)
4. C.C=C(O)C(=O)CS; Ea = 279 ± 2 kJ/mol, reaction energy 20 ± 2 kJ/mol  (loss of methane)
5. CC.O=C=C(O)CS; Ea = 379 ± 2 kJ/mol, reaction energy 116 ± 2 kJ/mol  (loss of ethane)
6. CCC(O)=C=O.CS; Ea = 402 ± 2 kJ/mol, reaction energy 124 ± 2 kJ/mol  (loss of methanethiol)

* * *

From O=C1CN1S
1. C=C([O-])N=[SH+]; Ea = 56 ± 2 kJ/mol, reaction energy 36 ± 8 kJ/mol  (ring opening)
2. C=NS.[C-]#[O+]; Ea = 109 ± 2 kJ/mol, reaction energy -75 ± 1 kJ/mol  (retro-[2+1] cycloaddition)
3. C=NC(=O)S; Ea = 117 ± 2 kJ/mol, reaction energy -154 ± 2 kJ/mol

* * *

From C=C(Br)C(C)C(C)(C)F
1. C=C(Br)C(C)=C(C)C.F; Ea = 238 ± 3 kJ/mol, reaction energy 63 ± 3 kJ/mol  (loss of hydrogen fluoride)
2. C=C(C)C(C)C(=C)Br.F; Ea = 244 ± 3 kJ/mol, reaction energy 70 ± 3 kJ/mol  (loss of hydrogen fluoride)
3. C/C=C(/C)Br.C=C(C)F; Ea = 258 ± 3 kJ/mol, reaction energy 94 ± 3 kJ/mol
4. Br.C=C=C(C)C(C)(C)F; Ea = 266 ± 3 kJ/mol, reaction energy 124 ± 3 kJ/mol  (loss of hydrogen bromide)
5. Br.C#CC(C)C(C)(C)F; Ea = 275 ± 3 kJ/mol, reaction energy 128 ± 3 kJ/mol  (loss of hydrogen bromide)
6. C=C(Br)C(F)C(C)(C)C; Ea = 357 ± 3 kJ/mol, reaction energy 19 ± 3 kJ/mol
7. C=C(C(C)Br)C(C)(C)F; Ea = 361 ± 3 kJ/mol, reaction energy -2 ± 3 kJ/mol

* * *

From CC/N=N/C([SiH3])CF
1. CC/N=[N+](\[SiH3])[CH-]CF; Ea = 142 ± 2 kJ/mol, reaction energy 70 ± 3 kJ/mol  ([1,2] shift of a group)
2. CCN/N=C(\[SiH3])CF; Ea = 236 ± 2 kJ/mol, reaction energy 0 ± 2 kJ/mol  ([1,3] hydrogen shift)
3. C=C([SiH3])/N=N/CC.F; Ea = 238 ± 2 kJ/mol, reaction energy 49 ± 2 kJ/mol  (loss of hydrogen fluoride)
4. C/C=N/NC([SiH3])CF; Ea = 278 ± 2 kJ/mol, reaction energy -5 ± 2 kJ/mol  ([1,3] hydrogen shift)
5. CC/N=N/C(F)C[SiH3]; Ea = 322 ± 2 kJ/mol, reaction energy -23 ± 2 kJ/mol

* * *

From CC(C)/C(=C/CO)C(C)N
1. C/C=C(/C=C/O)C(C)C.N; Ea = 289 ± 3 kJ/mol, reaction energy 44 ± 3 kJ/mol  (loss of ammonia)

* * *

From FC1N=CCO1.NC1=C(Cl)SN1
1. N=C1NS[C@]1(Cl)[C@H]1CO[C@H](F)N1; Ea = 82 ± 4 kJ/mol, reaction energy -116 ± 4 kJ/mol  (addition)
2. N[C@]1([C@H]2COC(F)=N2)NS[C@@H]1Cl; Ea = 168 ± 4 kJ/mol, reaction energy -135 ± 4 kJ/mol  (addition)

* * *

From CCC(F)C(C)(C)Cl
1. C=C(C)C(F)CC.Cl; Ea = 229 ± 2 kJ/mol, reaction energy 89 ± 2 kJ/mol  (loss of hydrogen chloride)
2. CCC(F)=C(C)C.Cl; Ea = 237 ± 2 kJ/mol, reaction energy 81 ± 2 kJ/mol  (loss of hydrogen chloride)
3. C/C=C\C(C)(C)Cl.F; Ea = 279 ± 2 kJ/mol, reaction energy 75 ± 2 kJ/mol  (loss of hydrogen fluoride)
4. CC[C@H](F)[C@@H](C)CCl; Ea = 303 ± 2 kJ/mol, reaction energy 20 ± 2 kJ/mol

* * *

From CCC1(CONC)CCN1
1. C=N.CCC1(CO)CCN1; Ea = 248 ± 3 kJ/mol, reaction energy -71 ± 3 kJ/mol
2. C=C.CCC(=N)CONC; Ea = 257 ± 9 kJ/mol, reaction energy 53 ± 3 kJ/mol  (retro-[2+2] cycloaddition)

* * *

From N=C=CC(N)(C=O)CCS
1. N.N#C/C=C(/C=O)CCS; Ea = 137 ± 3 kJ/mol, reaction energy -63 ± 3 kJ/mol  (loss of ammonia)
2. N[C][C@H]1SCC[C@]1(N)C=O; Ea = 148 ± 3 kJ/mol, reaction energy 13 ± 3 kJ/mol
3. N=C=C[C@]1(N)CCS[C@H]1O; Ea = 161 ± 3 kJ/mol, reaction energy -52 ± 3 kJ/mol
4. N=C1CC(N)(C=O)CCS1; Ea = 186 ± 3 kJ/mol, reaction energy -138 ± 3 kJ/mol
5. N=C=[C-]C([NH3+])(C=O)CCS; Ea = 209 ± 3 kJ/mol, reaction energy 157 ± 3 kJ/mol  ([1,3] hydrogen shift)
6. N#C[C@H]1[C@H](O)[C@@]1(N)CCS; Ea = 211 ± 3 kJ/mol, reaction energy -54 ± 3 kJ/mol
7. C=C=N.N=C(C=O)CCS; Ea = 303 ± 3 kJ/mol, reaction energy 69 ± 3 kJ/mol
8. C=S.CC(N)(C=O)C=C=N; Ea = 370 ± 9 kJ/mol, reaction energy 105 ± 3 kJ/mol

* * *

From C=C(S)C(C)(CBr)ON
1. C/C(S)=C(/C)CBr.N=O; Ea = 189 ± 3 kJ/mol, reaction energy 101 ± 3 kJ/mol